Calculated reactions, lowest barriers found (gas phase, electronic energies; reactants and products apart; closed-shell steps only; from a machine-learned potential)

product, barrier, reaction energy (kJ/mol)

Reactions of C=C1C=NNC1=O
C=C1C=NN=C1O	247 ± 2	66 ± 2  ([1,3] hydrogen shift)
C=C1C=[NH+]N=C1[O-]	290 ± 2	87 ± 2  ([1,2] hydrogen shift)
C=C1[C]NNC1=O	331 ± 2	180 ± 2  ([1,2] hydrogen shift)
C=C/C=N\N=C=O	431 ± 2	83 ± 2
CC1=CN=NC1=O	434 ± 2	85 ± 2  ([1,5] hydrogen shift)
Reactions of S=C1CC12CO2.[S-]/N=C\C1=C=[O+]1
[O-]/C(=C\N=S)C1=[S+][C@@]12C[C@]21CO1	21 ± 9	-363 ± 9
Reactions of C=C=C(C)N(CC)OCN
C=C=C(C)N(O)CC.C=N	217 ± 3	87 ± 3
C=C=C(C)/N=C\C.NCO	285 ± 3	-76 ± 3
CCN1OCNCC=C1C	288 ± 3	-101 ± 3
Reactions of CSCN1C[C@@H](F)[C@@H]1O
CSCNCC(F)C=O	179 ± 3	-24 ± 3
C=NCSC.O/C=C\F	280 ± 9	97 ± 3  (retro-[2+2] cycloaddition)
C=NC[C@@H](F)[C@H](O)SC	290 ± 3	-14 ± 3
CSCN1C=C(F)C1.O	302 ± 3	117 ± 3  (loss of water)
CSCN1C=CC1O.F	315 ± 3	91 ± 3  (loss of hydrogen fluoride)
CSCN1CC=C1O.F	341 ± 3	75 ± 3  (loss of hydrogen fluoride)
CSCN(C=O)CCF	368 ± 3	-96 ± 3
Reactions of O=C1CC=CC1.[c-]1nsc[nH+]1
O=C1CC=CC1.c1ncsn1	99 ± 3	-192 ± 3  (hydrogen shift, carried by another molecule)
Reactions of C[C@@H](O)C[C@@](C)(Cl)[SiH2]Cl
C/C(=C/C(C)O)[SiH2]Cl.Cl	224 ± 3	73 ± 3  (loss of hydrogen chloride)
C[C@H](C[C@@H](C)Cl)O[SiH2]Cl	260 ± 3	-115 ± 3
C/C(CC(C)O)=[SiH]\Cl.Cl	298 ± 9	181 ± 3  (loss of hydrogen chloride)
C=CCC(C)(Cl)[SiH2]Cl.O	304 ± 3	65 ± 3  (loss of water)
CC(C)(Cl)[SiH2]Cl.CC=O	388 ± 3	58 ± 3  (loss of acetaldehyde)
Reactions of BCC(=C=O)[OH+][BH-](CC)OC=O
BCC(=C=O)OBOC=O.CC	133 ± 4	-101 ± 4  (loss of ethane)
Reactions of O=C1CCC(S)C1
C=C(O)CCC=S	220 ± 2	109 ± 2
O[C@@]12CC[C@@H](C1)S2	236 ± 2	66 ± 2
O=C1C=CCC1.S	273 ± 2	64 ± 2  (loss of hydrogen sulfide)
O=C1CC=CC1.S	301 ± 2	82 ± 2  (loss of hydrogen sulfide)
CCC1CC(=O)S1	303 ± 2	6 ± 2
OC1=CCC(S)C1	315 ± 2	47 ± 2  ([1,3] hydrogen shift)
OC1=CC(S)CC1	317 ± 2	42 ± 2  ([1,3] hydrogen shift)
CCC(=O)CC=S	326 ± 2	65 ± 2
CC(=O)CCC=S	331 ± 2	53 ± 2
CC(S)CC=C=O	370 ± 2	87 ± 2
Reactions of CC1(N)C=NC1.NC1=CCOS1
C[C@@]1(N)CN[C@H]1[C@@H]1COSC1=N	75 ± 4	-128 ± 4  (addition)
C[C@@]1(N)C=N[C@@H]1[C@]1(N)CCOS1	160 ± 4	-118 ± 4  (addition)
Reactions of C[C@@H]1CS[C@]1(Cl)C1=CC1
CC1=C(C2=CC2)SC1.Cl	155 ± 3	60 ± 3  (loss of hydrogen chloride)
C[C@@H]1CS[C@H]2CC2=C1Cl	167 ± 9	-103 ± 3  ([1,3] shift of a group)
CC1CSC1=C1C=C1.Cl	187 ± 3	100 ± 3  (loss of hydrogen chloride)
CC(CS)C(Cl)=C1C=C1	246 ± 3	27 ± 3
C=CC.S=C(Cl)C1=CC1	275 ± 9	98 ± 3  (retro-[2+2] cycloaddition)
Reactions of CC(N)(F)C(C)(C)CO
CC(=N)C(C)(C)CO.F	170 ± 3	62 ± 3  (loss of hydrogen fluoride)
C=C(N)C(C)(C)CO.F	184 ± 3	77 ± 3  (loss of hydrogen fluoride)
C=O.CC(C)C(C)(N)F	388 ± 3	81 ± 3  (loss of formaldehyde)
C.CC(C)(CO)C(=N)F	390 ± 9	65 ± 3  (loss of methane)
CC(=N)F.CC(C)CO	439 ± 3	77 ± 3
Reactions of NC(CO)OCS
C=S.NC(O)CO	175 ± 2	73 ± 2
N=CCO.OCS	236 ± 2	64 ± 2
C=C(N)OCS.O	332 ± 2	39 ± 2  (loss of water)
N.O/C=C/OCS	341 ± 2	95 ± 2  (loss of ammonia)
NCC(O)OCS	369 ± 2	-9 ± 2
C=O.NCOCS	446 ± 2	93 ± 2  (loss of formaldehyde)